Isomers, calculated energies in kcal/mol (gas phase, electronic energies; best shapes found; machine-learned potential, ±0.6 kcal/mol)

isomer,energy
CCC(=O)N(C)C#N,0.0
CC(=O)CN(C)C#N,17.5
C[C@H]1O[C@H]1N(C)C#N,38.4
CC(O)[C]N(C)C#N,70.3

isomer,energy
C=C=C([SiH3])/C(C)=C\C=C/C,0.0
C=CC1=C[C@]2(C)[C@@H]([SiH3])[C@]12C,13.3
C/C=C\C=C(\C)C(C)=C=[SiH2],15.3
C=C1[C@]2(C)[C@@H](/C=C/C)[C@]12[SiH3],16.9
CC=C=CC1(C)C(C)=C1[SiH3],25.2

isomer,energy
OCCC(CO)Cc1ccc(F)cc1,0.0
OC[C@H]1CC2=CCC(F)=C[C@H]2[C@@H]1CO,16.0
OCC[C@H]1CO[C@H]2C=C(F)C=C[C@@H]2C1,24.4

isomer,energy
CCC(=N)/N=C(\C)O,0.0
CC(C)=NC(=N)CO,14.7
CC(C)(O)NC1=NC1,33.9
CC(C)(O)/N=C1\CN1,41.5